Computed reactant, transition state and product (gas phase, electronic energies; ±0.6 kcal/mol)

NC1CCC=CN1C=O → N=CCC/C=C\N=C\O

Reactant (Å):
N -0.1 2.0 1.0
C -0.4 0.7 0.5
C 0.2 -0.3 1.4
C 0.0 -1.7 1.0
C 0.4 -1.9 -0.4
C 0.4 -0.8 -1.3
N -0.1 0.4 -0.9
C -0.4 1.3 -1.9
O -1.1 2.3 -1.7
H 0.9 2.2 0.9
H -0.5 2.7 0.3
H -1.5 0.6 0.6
H 1.3 -0.1 1.4
H -0.1 -0.1 2.4
H -1.0 -2.0 1.1
H 0.6 -2.4 1.6
H 0.8 -2.8 -0.8
H 0.6 -0.9 -2.3
H -0.1 1.0 -2.9

Transition state (Å), 37.1 kcal/mol above it:
N -0.2 2.1 0.9
C -0.5 0.8 0.9
C 0.3 -0.3 1.5
C 0.0 -1.7 1.0
C 0.5 -1.9 -0.5
C 0.3 -1.0 -1.4
N -0.4 0.2 -1.1
C -0.4 1.3 -1.9
O -0.8 2.4 -1.5
H 0.8 2.2 1.0
H -0.6 2.5 -0.3
H -1.6 0.6 0.9
H 1.4 -0.0 1.4
H 0.2 -0.3 2.6
H -1.0 -1.8 1.1
H 0.5 -2.4 1.6
H 0.9 -2.8 -0.7
H 0.6 -1.1 -2.4
H -0.0 1.2 -2.9

Product (Å), at 28.6 kcal/mol:
N -0.3 2.1 1.2
C -0.5 0.9 1.3
C 0.4 -0.3 1.6
C -0.0 -1.6 0.9
C 0.5 -1.8 -0.5
C 0.3 -1.0 -1.5
N -0.3 0.2 -1.2
C -0.3 1.2 -2.1
O -0.8 2.4 -1.7
H 0.8 2.3 1.3
H -0.9 2.4 -0.8
H -1.6 0.6 1.3
H 1.4 0.0 1.3
H 0.4 -0.4 2.7
H -1.1 -1.7 1.0
H 0.4 -2.4 1.6
H 1.0 -2.8 -0.7
H 0.7 -1.2 -2.5
H 0.1 1.1 -3.1

Bond lengths, start to saddle to product (Å; atoms in order): N1-H11 1.01, 1.31, 2.14; C2-N7 1.49, 2.09, 2.64; O9-H11 2.15, 1.19, 0.98